Calculated reaction energies (electronic energies, gas phase; reactants and products apart; closed-shell steps only; machine-learned potential)

reaction, reaction energy (kJ/mol)
NSP1C=CCCC1 -> C1=CP=CCC1.NS | 164 ± 2
NSP1C=CCCC1 -> C=CC/C=C\PSN | 117 ± 2
NSP1C=CCCC1 -> C1CC2CP(C1)SN2 | -40 ± 2
NSP1C=CCCC1 -> C=CCP(C=C)SN | 99 ± 2
C=C(O)C#CBr.OC1=CN=NC1 -> C=C(O)C1=C(Br)C2(O)C=NN1C2 | -142 ± 4
Cl[C@H]1OC2=NO[C@H]21 -> N#COC(Cl)C=O | -366 ± 2
Cl[C@H]1OC2=NO[C@H]21 -> O=C=NO/C=C\Cl | -240 ± 2
Cl[C@H]1OC2=NO[C@H]21 -> O=NC1=CC(Cl)O1 | -113 ± 9
Cl[C@H]1OC2=NO[C@H]21 -> N#CC=O.O=CCl | -390 ± 2
N#CSC(/C=C\O)=C(/O)F -> N#CS/C(=C/C=O)C(O)F | -11 ± 3
N#CSC(/C=C\O)=C(/O)F -> N#CS/C(=C/CO)C(=O)F | -39 ± 3
N#CSC(/C=C\O)=C(/O)F -> OC(F)=C=CC(O)N=C=S | 86 ± 3
N#CSC(/C=C\O)=C(/O)F -> O=C(F)C(=S)/C=C\O.[C-]#[NH+] | 42 ± 3
N#CSC(/C=C\O)=C(/O)F -> F.N#CSC(=C=O)/C=C\O | 46 ± 3
C=C(S)CC.CCC12CN1P2 -> CC[C@]12CN1P2[C@@](C)(S)CC | -110 ± 3
C=C(S)CC.CCC12CN1P2 -> CC[C@H](S)CP1N2C[C@@]21CC | -115 ± 3
C=C(F)NCC(=O)P -> C=C(F)NCC(O)=P | 26 ± 2
C=C(F)NCC(=O)P -> OC1(P)CN=C(F)C1 | -49 ± 2
C=C(F)NCC(=O)P -> C=C=NCC(=O)P.F | 86 ± 2
C=C(F)NCC(=O)P -> C/C(F)=N/CC(=O)P | -47 ± 2
C=C(F)NCC(=O)P -> C=C(F)NCC1OP1 | 28 ± 2
C=C(F)NCC(=O)P -> C=C(F)N/C=C(/O)P | 41 ± 2